[R]C=CN ([1,3] hydrogen shift): computed barriers against R (gas phase, electronic energies; closed-shell steps only; lowest routes found; ±0.5 kcal/mol)

R = trifluoromethoxy: N/C=C/OC(F)(F)F → N=CCOC(F)(F)F

barrier, reaction energy (kcal/mol)
- bromo  62  -3
- trifluoromethoxy  62  -3
- chloro  63  -2
- methylsulfonyl  63  2
- fluoro  64  -4
- acetoxy  64  -3
- formyl  64  7
- 4-cyanophenyl  64  3
- 4-aminophenyl  64  1
- hydroxy  64  -5
- difluoromethyl  65  0
- carboxymethyl  65  -3
- silyl  65  1
- H  65  -3
- trimethylsilyl  65  0
- 2-oxopropyl  66  -4
- dimethylphosphino  66  0
- methoxy  66  -2
- tert-butyl  66  -2
- cyanomethyl  66  -2
- phenoxy  66  -3
- amino  66  -2
- isopropyl  67  -2
- cyclobutyl  67  -1
- methyl  67  -2
- ethyl  67  -2
- 2-hydroxyethyl  68  -2